Isomers by computed energy, kJ/mol (gas phase, no zero-point energy; best shapes found; from a machine-learned potential, ±3 kJ/mol)

isomer,energy
CC/N=C(\Cl)C/C(C)=C/P,0
C=C(Cl)N(CC)/C(C)=C/P,53
C=C(Cl)N(CC)C(C)C=P,73

isomer,energy
CC[C@H]1C=C[C@@H](F)OC1,0
C=C1[C@H](CC)CO[C@@H]1F,11
C#CC(F)OCCCC,163

isomer,energy
C/C=C(/OC)C(=S)C(=O)SN,0
C/C=C(/OC)C(=S)C(=S)ON,156
C=C/C(OC)=C(\S)C(=S)ON,158
C=C[C@]1(OC)S[C@@H](ON)C1=S,209

isomer,energy
C[C@@H]1SN[C@H](O)[C@]1(C)O,0
C[C@H](SN)[C@@](C)(O)C=O,28
C[C@H](SN)[C@@]1(C)O[C@H]1O,97

isomer,energy
CSC#C/C(N)=C/C#N,0
CS/C=C1C(N)=C\1C#N,90
CSC#CC(=N)C=C=N,109
CSC#CC(N)=C=C=N,165
CSC1=C=C(N)C1=C=N,284

isomer,energy
O[C@]1(Br)CCO[C@@H](C=S)C1,0
C[C@H]1O[C@@H](C=S)C[C@@]1(O)Br,15
C=C[C@](O)(Br)C[C@@H](O)C=S,40